Calculated barriers (gas phase, electronic energies; relative to separate molecules; machine-learned potential)

product, barrier (kcal/mol)

From CN(C)/N=C/N.N=C(S)Cl
CN(C)NC=[NH2+].N=C([S-])Cl	-9.4 ± 0.7

From CCC1=C(C)NO1.CP1=[O+]OC=1[S-]
CCC(=O)/C(C)=[NH+]/P(C)(=O)C(=O)[S-]	-4.7 ± 0.9
CCC1=C(C)NP2(C)(OOC2=S)O1	-4.6 ± 0.9
CC[C@]1([C@]2(S)OOP2C)ON=C1C	10.7 ± 0.9

From C=C=C(C)C(S)N=S
C=C=C(C)C([S-])[NH+]=S	24.4 ± 2.1
C#C[C@]1(C)[C@@H](S)N1S	27.6 ± 2.1
C=C=C=C.S/C=N\S	38.0 ± 2.1
C=C=C(C)/C(S)=[NH+]\[S-]	44.8 ± 2.1
C=C=C(C)/C(S)=N\S	48.8 ± 2.1